Easiest reactions found, calculated (gas phase, electronic energies; reactants and products apart; closed-shell steps only)

{
  "reactant": "NC(=S)C1(O)NO1",
  "reactions_kcal_mol": [
    {
      "product": "N=C(O)C(N)=S=O",
      "barrier": 35.2,
      "reaction_energy": -25.2,
      "error": 0.5
    },
    {
      "product": "NC(=S)/C(O)=[NH+]/[O-]",
      "barrier": 41.4,
      "reaction_energy": -11.4,
      "error": 0.5,
      "type": "ring opening"
    },
    {
      "product": "N[C@@]1(S)O[C@]12NO2",
      "barrier": 43.7,
      "reaction_energy": 40.8,
      "error": 0.5
    },
    {
      "product": "N=C(S)C1(O)NO1",
      "barrier": 43.9,
      "reaction_energy": 13.5,
      "error": 0.5,
      "type": "[1,3] hydrogen shift"
    },
    {
      "product": "NC(=S)C(=O)NO",
      "barrier": 44.6,
      "reaction_energy": -22.7,
      "error": 0.5
    },
    {
      "product": "NOC(=O)C(N)=S",
      "barrier": 48.1,
      "reaction_energy": -15.7,
      "error": 0.5
    }
  ]
}


{
  "reactant": "C1=C2CP12.CP1COC1=S",
  "reactions_kcal_mol": [
    {
      "product": "CP1CO[C@@]12S[C@@]21C=PC1",
      "barrier": -3.8,
      "reaction_energy": -56.2,
      "error": 0.7
    },
    {
      "product": "C=C=CP1SC12OCP2C",
      "barrier": 1.7,
      "reaction_energy": -57.8,
      "error": 0.7
    },
    {
      "product": "CP1CO[C@@H]1S[C@@H]1C2=CP21",
      "barrier": 17.3,
      "reaction_energy": -6.1,
      "error": 0.7,
      "type": "addition"
    },
    {
      "product": "CP1CO[C@@]1(S)[C@@H]1C2=CP21",
      "barrier": 19.2,
      "reaction_energy": -10.5,
      "error": 0.7,
      "type": "addition"
    }
  ]
}


{
  "reactant": "CCC1=CCC=N1",
  "reactions_kcal_mol": [
    {
      "product": "CCC1=NCC=C1",
      "barrier": 27.2,
      "reaction_energy": -2.5,
      "error": 0.5,
      "type": "[1,5] hydrogen shift"
    },
    {
      "product": "CCC1=NC=CC1",
      "barrier": 30.3,
      "reaction_energy": -0.6,
      "error": 0.5,
      "type": "[1,5] hydrogen shift"
    },
    {
      "product": "[C-]#[N+]/C(=C\\C)CC",
      "barrier": 81.6,
      "reaction_energy": 17.5,
      "error": 0.5
    }
  ]
}


{
  "reactant": "N#CC1=NC(=O)C1O",
  "reactions_kcal_mol": [
    {
      "product": "N#C/C(=C\\O)N=C=O",
      "barrier": 20.6,
      "reaction_energy": -28.1,
      "error": 0.6,
      "type": "ring opening"
    },
    {
      "product": "N#CC1=NC1(O)C=O",
      "barrier": 48.1,
      "reaction_energy": 14.2,
      "error": 0.6
    },
    {
      "product": "N=C=C=NC(=O)C=O",
      "barrier": 62.1,
      "reaction_energy": 32.6,
      "error": 0.6
    }
  ]
}


{
  "reactant": "C=CC1=COCN=C1",
  "reactions_kcal_mol": [
    {
      "product": "C=C/C(C=O)=C/N=C",
      "barrier": 20.2,
      "reaction_energy": 7.7,
      "error": 0.6,
      "type": "ring opening"
    },
    {
      "product": "C1=NCOC2CC=C12",
      "barrier": 42.2,
      "reaction_energy": 20.0,
      "error": 0.6,
      "type": "ring closure (ring of 4)"
    },
    {
      "product": "C=CC1=CN=COC1",
      "barrier": 49.4,
      "reaction_energy": -4.3,
      "error": 0.6,
      "type": "[1,5] hydrogen shift"
    },
    {
      "product": "C[C@@H]1C2=COC=N[C@@H]21",
      "barrier": 89.2,
      "reaction_energy": 31.4,
      "error": 0.6
    }
  ]
}


{
  "reactant": "C[C@@H]1C[C@](C)(OS)ON1C",
  "reactions_kcal_mol": [
    {
      "product": "C=C1CC(C)N(C)O1.OS",
      "barrier": 51.7,
      "reaction_energy": 22.6,
      "error": 0.7
    },
    {
      "product": "CC1=CC(C)N(C)O1.OS",
      "barrier": 52.7,
      "reaction_energy": 20.8,
      "error": 0.7
    },
    {
      "product": "C=N[C@H](C)C[C@@](C)(O)OS",
      "barrier": 58.8,
      "reaction_energy": -23.7,
      "error": 0.7
    },
    {
      "product": "C/N=C(\\C)CC(C)(O)OS",
      "barrier": 73.7,
      "reaction_energy": -31.0,
      "error": 2.1
    },
    {
      "product": "C=C(CC(C)N(C)O)OS",
      "barrier": 79.5,
      "reaction_energy": 20.3,
      "error": 0.7
    }
  ]
}


{
  "reactant": "CNC(C)(C)C(C)(NN)OC",
  "reactions_kcal_mol": [
    {
      "product": "CNC(C)(C)/C(C)=N\\N.CO",
      "barrier": 45.6,
      "reaction_energy": 3.7,
      "error": 0.8,
      "type": "loss of methanol"
    },
    {
      "product": "CNC(C)(C)/C(C)=N/N.CO",
      "barrier": 54.1,
      "reaction_energy": 3.3,
      "error": 0.8,
      "type": "loss of methanol"
    },
    {
      "product": "C=C(C)C(C)(NN)OC.CN",
      "barrier": 71.1,
      "reaction_energy": 17.2,
      "error": 0.8,
      "type": "loss of methylamine"
    },
    {
      "product": "C.C/N=C(\\C)C(C)(NN)OC",
      "barrier": 83.6,
      "reaction_energy": 7.7,
      "error": 2.1,
      "type": "loss of methane"
    },
    {
      "product": "CNC(C)C.CO/C(C)=N\\N",
      "barrier": 93.6,
      "reaction_energy": 4.8,
      "error": 0.8
    }
  ]
}


{
  "reactant": "CC=C=C(O)CCl",
  "reactions_kcal_mol": [
    {
      "product": "C/C=C1\\CC1=O.Cl",
      "barrier": 45.0,
      "reaction_energy": 23.0,
      "error": 0.5,
      "type": "loss of hydrogen chloride"
    },
    {
      "product": "C/C=C\\C(=O)CCl",
      "barrier": 49.8,
      "reaction_energy": -23.4,
      "error": 0.5,
      "type": "[1,3] hydrogen shift"
    },
    {
      "product": "C=C(O)/C(Cl)=C\\C",
      "barrier": 52.1,
      "reaction_energy": -15.3,
      "error": 0.5,
      "type": "[1,3] shift of a group"
    },
    {
      "product": "CC(O)C#CCCl",
      "barrier": 67.4,
      "reaction_energy": 3.6,
      "error": 0.5,
      "type": "[1,3] shift of a group"
    },
    {
      "product": "CC#CC(=O)CCl.[H][H]",
      "barrier": 70.4,
      "reaction_energy": 24.6,
      "error": 0.5,
      "type": "loss of hydrogen"
    },
    {
      "product": "CC=C=C=CCl.O",
      "barrier": 80.4,
      "reaction_energy": 22.1,
      "error": 0.5,
      "type": "loss of water"
    },
    {
      "product": "C.C#CC(=O)CCl",
      "barrier": 84.3,
      "reaction_energy": 15.5,
      "error": 0.5,
      "type": "loss of methane"
    },
    {
      "product": "CC=C=C=O.CCl",
      "barrier": 96.8,
      "reaction_energy": 15.9,
      "error": 0.5,
      "type": "loss of chloromethane"
    }
  ]
}


{
  "reactant": "COC1SSN=C1N=S",
  "reactions_kcal_mol": [
    {
      "product": "COC1SSN2S3=NC123",
      "barrier": 13.7,
      "reaction_energy": 7.0,
      "error": 2.1
    },
    {
      "product": "S[N-]C1=N[S+]2COC1S2",
      "barrier": 40.3,
      "reaction_energy": -3.5,
      "error": 2.1
    },
    {
      "product": "C=[O+]C1SSN/C1=N\\[S-]",
      "barrier": 51.3,
      "reaction_energy": 32.7,
      "error": 2.1,
      "type": "[1,5] hydrogen shift"
    },
    {
      "product": "COC(S)=C(N=S)N=S",
      "barrier": 62.3,
      "reaction_energy": 32.5,
      "error": 2.1
    }
  ]
}


{
  "reactant": "OCC/C(=C/CF)C1=CCC1",
  "reactions_kcal_mol": [
    {
      "product": "C=CC(=C)/C(=C\\CF)CCO",
      "barrier": 36.7,
      "reaction_energy": -7.0,
      "error": 0.8,
      "type": "ring opening"
    },
    {
      "product": "OCCC(/C=C/F)=C1CCC1",
      "barrier": 37.8,
      "reaction_energy": -3.7,
      "error": 0.8,
      "type": "[1,5] hydrogen shift"
    },
    {
      "product": "C=C/C(CCO)=C1/CCC1F",
      "barrier": 54.8,
      "reaction_energy": -6.9,
      "error": 0.8,
      "type": "[1,5] shift of a group"
    },
    {
      "product": "FC[C@@H]1OCC[C@H]1C1=CCC1",
      "barrier": 75.0,
      "reaction_energy": -7.5,
      "error": 0.8
    },
    {
      "product": "OCCC(CCF)=C1[C@@H]2C[C@@H]12",
      "barrier": 79.3,
      "reaction_energy": 25.9,
      "error": 0.8
    }
  ]
}


{
  "reactant": "CC(C)[C@@](C)(CN)[C@H](C)N",
  "reactions_kcal_mol": [
    {
      "product": "C=N.CC(C)[C@H](C)[C@H](C)N",
      "barrier": 103.5,
      "reaction_energy": 19.8,
      "error": 0.7
    }
  ]
}


{
  "reactant": "C[C@@H](CCl)[C@@]1(C)CCCC1=O",
  "reactions_kcal_mol": [
    {
      "product": "C=C(C)C1(C)CCCC1=O.Cl",
      "barrier": 58.5,
      "reaction_energy": 17.2,
      "error": 0.8,
      "type": "loss of hydrogen chloride"
    },
    {
      "product": "C=CC[C@@](C)(C=O)[C@@H](C)CCl",
      "barrier": 90.6,
      "reaction_energy": 26.3,
      "error": 0.8
    },
    {
      "product": "C=CC/C(O)=C(\\C)C(C)CCl",
      "barrier": 90.9,
      "reaction_energy": 29.5,
      "error": 2.1
    },
    {
      "product": "C=C[C@@](C)(C(=C)O)[C@@H](C)CCl",
      "barrier": 97.5,
      "reaction_energy": 31.5,
      "error": 2.1
    }
  ]
}